Computed reactions, easiest found (electronic energies, gas phase; relative to separate molecules; machine-learned potential, ±0.1 eV)

product, barrier, reaction energy (eV)

Reactions of O=C1C=NOC1.S=C=C=NN1NS1
S=C=C(NN1NS1)OC1=CON=C1	1.08	-1.09  (addition)
S=C(/C=N/N1NS1)OC1=CON=C1	1.11	-2.08  (addition)
O=C1CON2SC#CN(N3NS3)C12	1.36	1.26  ([4+2] cycloaddition)